Calculated reaction energies (electronic energies, gas phase; relative to separate molecules; from a machine-learned potential, ±0.4 kcal/mol)

**C=C/C=C\OC.COC=O**

| product | reaction energy (kcal/mol) |
|---|---|
| CO[C@@H]1C=CC[C@@H](OC)O1 | -14.5 |
| CO[C@@H]1OCC=C[C@H]1OC | -5.3 |

**C=C/C=C/OC.O=CC1CCC1**

| product | reaction energy (kcal/mol) |
|---|---|
| C=C=CC(OC)OCC1CCC1 | 7.7 |